Calculated start, saddle point and product (gas phase, no zero-point energy; machine-learned potential, ±0.6 kcal/mol)

COC(=O)C(N=O)=C(C)C → C=C(C)/C(N=O)=C(\O)OC ([1,5] hydrogen shift)

Reactant (Å):
C 0.5 2.5 2.4
O 0.9 1.3 1.7
C 0.1 1.0 0.6
O -0.9 1.7 0.3
C 0.5 -0.2 -0.1
N 1.9 -0.4 0.1
O 2.3 -1.6 0.1
C -0.3 -0.9 -0.9
C -1.7 -0.6 -1.1
C 0.3 -2.1 -1.7
H -0.5 2.4 2.8
H 1.3 2.6 3.2
H 0.5 3.3 1.7
H -2.2 -1.5 -1.3
H -1.8 -0.0 -2.0
H -2.2 -0.1 -0.3
H -0.3 -2.1 -2.7
H 1.3 -2.1 -1.9
H 0.0 -3.0 -1.2

Transition state (Å), 32.3 kcal/mol above it:
C 0.6 2.9 1.6
O 0.9 1.5 1.4
C 0.1 0.8 0.7
O -1.0 1.4 0.2
C 0.4 -0.5 0.3
N 1.7 -0.9 0.8
O 2.0 -2.1 0.5
C -0.4 -1.2 -0.7
C -1.7 -0.8 -0.8
C 0.3 -2.1 -1.6
H -0.4 2.9 2.1
H 1.4 3.3 2.3
H 0.6 3.4 0.7
H -2.2 -1.1 -1.7
H -1.4 0.5 -0.5
H -2.3 -0.7 0.1
H -0.3 -2.1 -2.6
H 1.3 -1.9 -1.8
H 0.2 -3.1 -1.3

Product (Å), at 15.2 kcal/mol:
C 0.7 2.8 1.7
O 1.0 1.4 1.5
C 0.2 0.8 0.6
O -0.7 1.5 -0.0
C 0.4 -0.6 0.3
N 1.3 -1.2 1.1
O 1.4 -2.4 0.8
C -0.5 -1.2 -0.7
C -1.8 -1.2 -0.6
C 0.3 -1.8 -1.9
H -0.3 3.0 2.1
H 1.4 3.1 2.5
H 0.9 3.4 0.8
H -2.4 -1.6 -1.4
H -1.2 1.0 -0.6
H -2.3 -0.8 0.2
H -0.4 -2.2 -2.6
H 0.9 -1.1 -2.4
H 0.9 -2.6 -1.5

Bond lengths, start to saddle to product (Å; atoms in order): C9-H15 1.09, 1.38, 2.27; O4-H15 3.04, 1.24, 0.97


CP/C=C(\O)F → C.O=C(F)C=P (loss of methane)

Reactant (Å):
C 0.2 -1.7 -0.4
P 1.1 -0.6 0.7
C 0.8 1.0 -0.0
C -0.3 1.7 -0.1
O -1.5 1.3 0.4
F -0.4 2.8 -0.6
H -0.8 -1.4 -0.7
H 0.8 -1.9 -1.3
H 0.0 -2.7 0.0
H 0.0 -0.5 1.7
H 1.7 1.5 -0.4
H -1.4 0.5 0.9

Transition state (Å), 44.6 kcal/mol above it:
C -0.5 -1.5 -0.3
P 1.2 -0.5 0.8
C 1.2 1.1 0.2
C -0.1 1.6 -0.1
O -1.1 1.0 0.2
F -0.2 2.8 -0.6
H -1.6 -1.5 -0.4
H -0.1 -1.5 -1.4
H -0.2 -2.4 0.2
H 0.2 -0.4 1.8
H 2.0 1.5 -0.3
H -0.7 -0.3 0.0

Product (Å), at 2.3 kcal/mol:
C -1.1 -1.8 -0.7
P 1.8 -0.2 1.2
C 1.5 1.2 0.3
C 0.2 1.9 0.3
O -0.8 1.6 0.8
F 0.3 3.0 -0.5
H -2.1 -2.3 -0.9
H -0.6 -1.7 -1.6
H -0.6 -2.4 0.0
H 0.5 -0.4 1.7
H 2.3 1.7 -0.2
H -1.4 -0.8 -0.3

Bond lengths, start to saddle to product (Å; atoms in order): C1-P2 1.85, 2.21, 3.84; O5-H12 0.96, 1.37, 2.68; C1-H12 3.02, 1.30, 1.09


CC(N)S/C=C(/O)Br → CC=N.O/C(Br)=C/S

Reactant (Å):
C -1.9 -0.4 -1.8
C -1.2 -0.1 -0.5
N -0.7 1.3 -0.5
S 0.1 -1.3 -0.3
C 0.8 -0.9 1.2
C 2.0 -0.2 1.4
O 2.5 0.0 2.6
Br 3.1 0.3 -0.0
H -2.2 -1.4 -1.8
H -1.2 -0.2 -2.6
H -2.7 0.3 -1.9
H -1.9 -0.2 0.3
H -0.2 1.5 0.4
H -0.1 1.5 -1.2
H 0.3 -1.1 2.1
H 3.3 0.5 2.5

Transition state (Å), 38.9 kcal/mol above it:
C -2.1 -0.2 -1.6
C -1.7 0.4 -0.4
N -0.6 1.0 -0.2
S 0.6 -1.8 -0.6
C 1.2 -1.2 0.9
C 2.0 -0.1 1.1
O 2.3 0.4 2.3
Br 2.7 0.9 -0.4
H -2.4 -1.2 -1.4
H -1.2 -0.3 -2.3
H -2.9 0.4 -2.1
H -2.4 0.5 0.4
H -0.3 1.4 0.7
H 0.2 0.7 -0.8
H 1.0 -1.7 1.8
H 3.3 0.4 2.4

Product (Å), at 16.6 kcal/mol:
C -3.0 -1.0 -1.0
C -2.7 0.1 -0.1
N -1.6 0.7 0.0
S 1.6 -0.1 -1.3
C 2.1 -0.0 0.4
C 3.3 0.3 0.8
O 3.7 0.2 2.1
Br 4.7 0.7 -0.5
H -3.4 -1.9 -0.5
H -2.0 -1.4 -1.5
H -3.7 -0.8 -1.8
H -3.6 0.5 0.4
H -1.6 1.5 0.6
H 0.3 0.2 -1.0
H 1.4 -0.3 1.1
H 4.5 0.7 2.2

Changing bonds at start, saddle and product (Å; atoms numbered as listed): C2-S4 1.85, 3.18, 4.46; N3-H14 1.01, 1.03, 2.18; S4-H14 2.95, 2.61, 1.35